Calculated reactions, lowest barriers found (gas phase, no zero-point energy; reactants and products apart; from a machine-learned potential)

C[C@H]1S[C@H]1O.NB1CC1N

| product | reaction energy (kcal/mol) | barrier (kcal/mol) | kind |
|---|---|---|---|
| C=CN.C[C@H]1B(N)S[C@H]1O | -43.4 ± 0.7 | 25.5 ± 0.7 |  |

CCSC(CC)NC

| product | reaction energy (kcal/mol) | barrier (kcal/mol) | kind |
|---|---|---|---|
| C/C=C/NC.CCS | 20.4 ± 0.6 | 48.9 ± 0.6 |  |
| CCC([S-])[NH+](C)CC | 18.8 ± 0.6 | 66.4 ± 0.6 | [1,3] shift of a group |
| C/C=C/SCC.CN | 18.1 ± 0.6 | 72.4 ± 0.6 | loss of methylamine |
| C[CH-]C([NH2+]C)SCC | 71.7 ± 0.6 | 74.1 ± 0.6 | [1,3] hydrogen shift |
| CC.CCS/C=N\C | 13.5 ± 0.6 | 105.8 ± 0.6 | loss of ethane |

C=CC(BC(=C)C)CO

| product | reaction energy (kcal/mol) | barrier (kcal/mol) | kind |
|---|---|---|---|
| C=C(C)B/C=C/C.C=O | 13.3 ± 0.6 | 38.8 ± 0.6 | loss of formaldehyde |

C=C(C)C1(Br)CCS1

| product | reaction energy (kcal/mol) | barrier (kcal/mol) | kind |
|---|---|---|---|
| CC(C)=C(Br)CC=S | 1.7 ± 0.6 | 50.1 ± 2.1 |  |
| C=C.C=C(C)C(=S)Br | 24.1 ± 0.6 | 60.0 ± 2.1 | retro-[2+2] cycloaddition |
| C=CC(S)(Br)C(=C)C | 8.2 ± 0.6 | 66.0 ± 2.1 |  |